[1,5] shift of a group, calculated (gas phase, no zero-point energy; closed-shell steps only; from a machine-learned potential)

(barrier, reaction energy; kcal/mol)
CC(=O)/C=C(/O)OC(F)(F)F>>C/C(=C/C(=O)O)OC(F)(F)F  61.2 ± 0.8  -14.8 ± 0.8
C=C(F)C#CC(S)OC>>COC=C=C=C(F)CS  60.9 ± 0.6  8.8 ± 0.6
CC(=O)/C=C(\O)C1CC1>>CC1=CC(O)=CCCO1  78.5 ± 0.4  5.1 ± 0.4
N=CC#CCC=O>>C=C=C=CNC=O  76.8 ± 0.5  -5.1 ± 0.5
FC1=NC(=S)C(F)O1>>O=C(F)/N=C1/SC1F  26.9 ± 0.6  11.0 ± 0.6
O=C(/C=C(/O)OC(F)(F)F)CC1CC1>>O=C(O)/C=C(/CC1CC1)OC(F)(F)F  64.8 ± 1.0  -15.1 ± 1.0